Computed reactions and their energies (gas phase, electronic energies; reactants and products apart; machine-learned potential, ±0.6 kcal/mol)

Reactions of C[Si](C)(Cl)C[SiH3].O=CO
1. C[Si](C)(C[SiH3])OC=O.Cl; ΔE 2.5 kcal/mol
2. C[Si](C)(Cl)C[SiH2]OCO; ΔE -28.2 kcal/mol
3. C[Si](C)(O)C[SiH3].O=CCl; ΔE 13.6 kcal/mol
4. C[Si](C)(Cl)C[SiH2]OC=O.[H][H]; ΔE -17.7 kcal/mol
5. C=O.C[Si](C)(Cl)C[SiH2]O; ΔE -15.5 kcal/mol
6. C[Si](C)(Cl)CC(O)O[SiH3]; ΔE -17.7 kcal/mol
7. C[Si](C)(Cl)C([SiH3])C(O)O; ΔE 0.3 kcal/mol


Reactions of C/C=C(\NC)C1(F)N[SiH2]1
1. C/C=C(\NC)[C-](F)[NH+]=[SiH2]; ΔE 8.8 kcal/mol
2. C.C=CC(=N)C1(F)N[SiH2]1; ΔE 8.1 kcal/mol


Reactions of C=C[C@H](N)C(=O)[C@@](C)(N)F
1. C=CC(N)C(=O)C(C)=N.F; ΔE 12.2 kcal/mol
2. C=C[C@@H]1N[C@@]1(O)[C@@](C)(N)F; ΔE 13.0 kcal/mol
3. CC(N)(F)C(=O)C1(N)CC1; ΔE -0.8 kcal/mol
4. C=C[C@H](N)[C@@](C)(N)F.[C-]#[O+]; ΔE -2.8 kcal/mol
5. C=C/C(N)=C(\O)C(C)(N)F; ΔE -0.7 kcal/mol
6. C[C@@H]1N[C@@H]1C(=O)[C@@](C)(N)F; ΔE 4.1 kcal/mol